Computed reactions, easiest found (gas phase, electronic energies; products apart; from a machine-learned potential, ±2 kJ/mol)

# C=C(O)/C(N)=C/CC

| product | barrier (kJ/mol) | reaction energy (kJ/mol) |
|---|---|---|
| C=C([O-])C(=[NH2+])CCC | 155 | +48 |
| CC/C=C(\N)C(C)=O | 225 | -62 |
| C.C=CC(=N)C(=C)O | 286 | +59 |
| C/C(O)=C(/N)C1CC1 | 311 | +32 |
| CCC1CC([O-])=C1[NH3+] | 314 | +159 |